Computed reactions and their energies (electronic energies, gas phase; products apart; from a machine-learned potential, ±0.7 kcal/mol)

reactant: NOC1=C(F)OC(=O)C1F
product: NO/C(=C/C(=O)F)C(=O)F
reaction energy: -25.2 kcal/mol

reactant: NOC1=C(F)OC(=O)C1F
product: N.O=C=C(F)C(=O)C(=O)F
reaction energy: -27.6 kcal/mol

reactant: NOC1=C(F)OC(=O)C1F
product: NO/C(C(=O)F)=C(\F)C=O
reaction energy: -3.1 kcal/mol

reactant: NOC1=C(F)OC(=O)C1F
product: NOC(C(=O)F)C(F)=C=O
reaction energy: 10.3 kcal/mol